Lowest calculated barriers found (gas phase, electronic energies; products apart; ±0.03 eV)

reactant: C[C@@H]1C=CC[C@@]1(C)C(N)=O
product: C[C@@H]1C=CC[C@@]1(C)C(=N)O
barrier: 1.99 eV
reaction energy: 0.50 eV

reactant: C[C@@H]1C=CC[C@@]1(C)C(N)=O
product: CC1=C[C@@H]2C[C@@]1(C)[C@]2(N)O
barrier: 3.02 eV
reaction energy: 1.77 eV

reactant: C[C@@H]1C=CC[C@@]1(C)C(N)=O
product: C[C@@H]1C[C@@H]2C[C@@]1(C)C(=O)N2
barrier: 3.18 eV
reaction energy: -0.38 eV

reactant: C[C@@H]1C=CC[C@@]1(C)C(N)=O
product: C=C[C@@H]1OC(N)=C(C)[C@@H]1C
barrier: 3.19 eV
reaction energy: 1.30 eV

reactant: C[C@@H]1C=CC[C@@]1(C)C(N)=O
product: C[C@@H]1C=CC[C@@H]1C.N=C=O
barrier: 3.78 eV
reaction energy: 0.75 eV

* * *

reactant: CC(C)/C(PF)=C(/O)F
product: CC(C)C(=P)C(=O)F.F
barrier: 1.08 eV
reaction energy: 0.63 eV

reactant: CC(C)/C(PF)=C(/O)F
product: CC(C)C(=C=O)PF.F
barrier: 1.99 eV
reaction energy: 0.14 eV